Reactions found by calculation (gas phase, no zero-point energy; products apart)

BrC1=NC=N[CH2:1][CH2:2]1 → BrC(/N=C\N=[CH2:1])=[CH2:2] (ring opening): broken C1-C2; Ea = 42 ± 1 kcal/mol; reaction energy +28 ± 1 kcal/mol

Br[C:1]1=NC=N[CH2:2]C1 → Br[CH:1]1C[CH:2]=NC=N1 ([1,5] hydrogen shift): broken C2-H3; formed C1-H3; Ea = 45 ± 1 kcal/mol; reaction energy +4 ± 1 kcal/mol

BrC1=NC=[N:1]C[CH2:2]1 → BrC1=[CH:2]C[NH:1]C=N1 ([1,5] hydrogen shift): broken C2-H3; formed N1-H3; Ea = 52 ± 1 kcal/mol; reaction energy +1 ± 1 kcal/mol

Br[C:1]1=NC=[N:2][CH2:3]C1 → Br[C@@:1]12C[C@@H:3]1[NH:2]C=N2 (rearrangement): broken C3-H4; formed C1-C3, N2-H4; Ea = 64 ± 1 kcal/mol; reaction energy +13 ± 1 kcal/mol

Br[C:1]1=NC=[N:2]C[CH2:3]1 → Br[C@@H:1]1N=C[N:2]2C[C@H:3]12 (rearrangement): broken C3-H4; formed C1-H4, N2-C3; Ea = 71 ± 1 kcal/mol; reaction energy +19 ± 1 kcal/mol

C1=N[CH2:3][CH2:4][C:2]([Br:1])=N1 → C1=N[CH2:3][C:2]([CH2:4][Br:1])=N1 (rearrangement): broken Br1-C2, C3-C4; formed Br1-C4, C2-C3; Ea = 81 ± 1 kcal/mol; reaction energy -4 ± 1 kcal/mol


C1CC1S[CH:2]([OH:1])[Br:3] → C1CC1S[CH:2]=[O:1].[BrH:3] (loss of hydrogen bromide): broken O1-H4, C2-Br3; formed Br3-H4; Ea = 19 ± 1 kcal/mol; reaction energy +4 ± 1 kcal/mol

O[CH:1]([Br:2])[S:3][CH:4]1CC1 → O[CH:1]([S:3][Br:2])[CH:4]1CC1 (rearrangement): broken C1-Br2, S3-C4; formed C1-C4, Br2-S3; Ea = 56 ± 1 kcal/mol; reaction energy -3 ± 1 kcal/mol


CC(=O)[C:2](C)([O:1]C)[SH:3] → CC(=O)[C:2](C)=[S:3].C[OH:1] (loss of methanol): broken O1-C2, S3-H4; formed O1-H4; Ea = 39 ± 1 kcal/mol; reaction energy +15 ± 1 kcal/mol

CO[C:1](C)([SH:2])[C:3](C)=O → CO[C:1](C)=[S:2].C[CH:3]=O (loss of acetaldehyde): broken C1-C3, S2-H4; formed C3-H4; Ea = 81 ± 1 kcal/mol; reaction energy +10 ± 1 kcal/mol


CO[C@@H:1]1[C@H:2]([OH:3])OC[Si@H:4]1C → CO/[CH:1]=[CH:2]/OC[SiH:4](C)[OH:3] (rearrangement): broken C1-Si4, C2-O3; formed O3-Si4; Ea = 40 ± 1 kcal/mol; reaction energy -15 ± 1 kcal/mol

CO[C@H]1[Si@H](C)C[O:3][C@H:1]1[OH:2] → CO[C@@H]([Si@H](C)C[OH:3])[CH:1]=[O:2] (rearrangement): broken C1-O3, O2-H4; formed O3-H4; Ea = 47 ± 1 kcal/mol; reaction energy +2 ± 1 kcal/mol

CO[C@@H]1[C@H](O)[O:1]C[Si@H:2]1C → CO[C@@H]1[C@H](O)[OH+:1]C[Si-:2]1C (hydrogen shift): broken Si2-H3; formed O1-H3; Ea = 73 ± 1 kcal/mol; reaction energy +62 ± 1 kcal/mol

CO[C@H:1]1[Si@H](C)CO[C@H:2]1[OH:3] → CO[CH2:1][SiH](C)CO[CH:2]=[O:3] (rearrangement): broken C1-C2, O3-H4; formed C1-H4; Ea = 79 ± 1 kcal/mol; reaction energy -7 ± 1 kcal/mol

CO[C@H:1]1[Si@H](C)C[O:3][C@H:2]1O → CO/[C:1]([SiH](C)C[OH:3])=[CH:2]/O (rearrangement): broken C1-H4, C2-O3; formed O3-H4; Ea = 80 ± 1 kcal/mol; reaction energy +8 ± 1 kcal/mol


CCC[PH:1][C:2](OC)(OC)[Br:3] → CCC[P:1]=[C:2](OC)OC.[BrH:3] (loss of hydrogen bromide): broken P1-H4, C2-Br3; formed Br3-H4; Ea = 15 ± 1 kcal/mol; reaction energy +15 ± 1 kcal/mol

CCCP[C:1](OC)([Br:2])[O:3][CH3:4] → CCCP[C:1](OC)=[O:3].[Br:2][CH3:4] (loss of bromomethane): broken C1-Br2, O3-C4; formed Br2-C4; Ea = 53 ± 1 kcal/mol; reaction energy -13 ± 1 kcal/mol

CCC[PH:1][C:2](Br)(OC)[O:3]C → CCC/[P:1]=[C:2](\Br)OC.C[OH:3] (loss of methanol): broken P1-H4, C2-O3; formed O3-H4; Ea = 62 ± 1 kcal/mol; reaction energy +22 ± 1 kcal/mol

CCCP[C:1](Br)([O:2]C)[O:3][CH3:4] → CCCP[C:1](Br)=[O:3].C[O:2][CH3:4] (fragmentation): broken C1-O2, O3-C4; formed O2-C4; Ea = 62 ± 1 kcal/mol; reaction energy +2 ± 1 kcal/mol


CC[C@](C)(O)[C@@H:1]([NH2:2])[BH:3]S → CCC(C)(O)[CH:1]=[NH:2].S[BH2:3] (fragmentation): broken C1-B3, N2-H4; formed B3-H4; Ea = 54 ± 1 kcal/mol; reaction energy +44 ± 1 kcal/mol

C[CH2:1][C@@:2](C)([C@@H](N)BS)[OH:3] → C[C:2](C(N)BS)=[O:3].C[CH3:1] (loss of ethane): broken C1-C2, O3-H4; formed C1-H4; Ea = 87 ± 1 kcal/mol; reaction energy +10 ± 1 kcal/mol


Cc1nc(C)[c:1](=O)[o:2]c1[SH:3] → CC(/N=C(/C)C([OH:2])=[S:3])=[C:1]=O (rearrangement): broken C1-O2, S3-H4; formed O2-H4; Ea = 48 ± 1 kcal/mol; reaction energy +30 ± 1 kcal/mol

Cc1c(S)oc(=O)c([CH3:2])[n:1]1 → CC1=C(S)OC(=O)C(=[CH2:2])[NH:1]1 ([1,3] hydrogen shift): broken C2-H3; formed N1-H3; Ea = 75 ± 1 kcal/mol; reaction energy +9 ± 1 kcal/mol

Cc1nc([CH3:1])c(S)[o:3][c:2]1=O → C/C(=N/C(C(S)=[O:3])=[CH2:1])[CH:2]=O (rearrangement): broken C1-H4, C2-O3; formed C2-H4; Ea = 85 ± 2 kcal/mol; reaction energy +22 ± 1 kcal/mol


O=[S:4]([O:3][CH2:2][NH2:1])[F:5] → O=[S:4]=[O:3].[FH:5].[NH:1]=[CH2:2] (fragmentation): broken N1-H6, C2-O3, S4-F5; formed F5-H6; Ea = 15 ± 1 kcal/mol; reaction energy +20 ± 1 kcal/mol

F[S:5]([O:3][CH2:2][NH2:1])=[O:4] → F[S:5][O:4][CH2:2][O:3][NH2:1] (rearrangement): broken N1-C2, O3-S5; formed N1-O3, C2-O4; Ea = 114 ± 1 kcal/mol; reaction energy +64 ± 1 kcal/mol